Computed reactions and their energies (gas phase, no zero-point energy; reactants and products apart; closed-shell steps only; ±0.6 kcal/mol)

reaction, reaction energy (kcal/mol)
CN(S)CCCl>>C=CN(C)S.Cl  14.0
O=C1C=C(S)SCC1>>O=C1C=C([S-])[SH+]CC1  34.9
O=C1C=C(S)SCC1>>O=C1CCSC(=S)C1  -0.8
O=C1C=C(S)SCC1>>OC1=CCSC(S)=C1  12.2
O=C1C=C(S)SCC1>>OC1=C=C(S)SCC1  42.8
O=C1C=C(S)SCC1>>C=CC(=O)CC(=S)S  17.9
C=NC(Cl)/N=C(/C)O>>C=N/C=N/C(C)=O.Cl  10.0
C=NC(Cl)/N=C(/C)O>>C=N.CC(=O)/N=C/Cl  18.2
C=NC(Cl)/N=C(/C)O>>C=N.CC(=O)/N=C\Cl  16.9
C=NC(Cl)/N=C(/C)O>>C#N.CC(O)/N=C\Cl  14.5
NC(O)(SSCO)N(F)[SiH3]>>F[SiH3].N/C(=N/O)SSCO  -31.1
NC(O)(SSCO)N(F)[SiH3]>>N.O=C(SSCO)N(F)[SiH3]  -2.4
NC(O)(SSCO)N(F)[SiH3]>>FN[SiH3].NC(=O)SSCO  -2.4
NC(O)(SSCO)N(F)[SiH3]>>N=C(SSCO)N(F)[SiH3].O  9.2
ClCC1=CNCO1>>C=C1OCNC1Cl  -4.2
FC1NO[SiH2]1.NC#CS>>N[C][C@@H](S)[Si@@H]1ON[C@@H]1F  -23.0
FC1NO[SiH2]1.NC#CS>>NC1=C(S)C(F)NO[SiH2]1  -75.0
COC1(C)C(=O)N1C>>C/N=C(/C)OC.[C-]#[O+]  -20.8
CC[SiH2]C#CC(C)CNC>>C=NC.CC=C=C[SiH2]CC  26.1
CC[SiH2]C#CC(C)CNC>>CC[SiH2]/C=C1\C(C)CN1C  -6.3
CC[SiH2]C#CC(C)CNC>>CC[SiH2]C1=CN(C)CC1C  -22.4
CC[SiH2]C#CC(C)CNC>>CC[Si@@H]1C=C1[C@@H](C)CNC  10.5